Loss of water: 23 computed examples (gas phase, no zero-point energy; products apart; closed-shell steps only; from a machine-learned potential)

reaction energy, barrier in kcal/mol
NCC(O)CB(O)O → N/C=C/CB(O)O.O: 14 ± 1, 79 ± 1
CN=C=C1OCNN1CCO → C=CN1NCOC1=C=NC.O: 12 ± 1, 78 ± 1
CCCC(CN)CCO → C=CC(CN)CCC.O: 10 ± 1, 70 ± 1
NCC(N)(O)ON → N=C(CN)ON.O: 12 ± 1, 49 ± 1
C[C@H](CO)[C@@H](O)CF → C/C(=C\CF)CO.O: 15 ± 1, 76 ± 1
C[C@H](O)[C@@H](O)C#CO → CC(O)C=C=C=O.O: -4 ± 1, 48 ± 1
CC(C)(C)/C=C/P(=O)(O)O → CC(C)(C)/C=C/P(=O)=O.O: 40 ± 1, 49 ± 1
NCC(CCO)CB(O)O → C=CC(CN)CB(O)O.O: 13 ± 1, 76 ± 1
C=C(O)/C=C(\C)C(C)(C)F → C=C=C=C(C)C(C)(C)F.O: 36 ± 1, 88 ± 1
NCC(Cl)CO → C=C(Cl)CN.O: 14 ± 1, 74 ± 1
CCCC/C=C(\O)S → CCCCC=C=S.O: 16 ± 1, 44 ± 1
CCN(N)C(C)(O)CC → C=C(CC)N(N)CC.O: 15 ± 1, 74 ± 1
NCC(O)CF → NC/C=C/F.O: 16 ± 1, 77 ± 1
C#C[C@]1(O)CCC[C@H]1N → C#CC1=CCCC1N.O: 9 ± 1, 66 ± 1
OCC/C=C/C1CO1 → C=C/C=C/C1CO1.O: 9 ± 1, 71 ± 1
CC1(F)CN(O)C=C1Cl → CC1(F)CN=C=C1Cl.O: 42 ± 2, 78 ± 1
C=CC(C)(/C=C/CO)N=C → C=C=CC(C)(C=C)N=C.O: 22 ± 1, 81 ± 1
CCCC(CN)CCO → CC[C@H]1CC[C@H]1CN.O: 13 ± 1, 105 ± 2
C=CSC(CO)C(C)C → C=CSC(=C)C(C)C.O: 11 ± 1, 70 ± 1
C=C[C@](C)(O)[Si@@H](C)O → C=C=C(C)[SiH](C)O.O: 17 ± 1, 76 ± 1
C=CN(C)C(C)NCO → C=CN(C)C(C)N=C.O: 14 ± 1, 60 ± 1
CC(=O)O/C=C/CCO → C=C/C=C/OC(C)=O.O: 9 ± 1, 76 ± 1
OCCC1=NCCC1 → C=CC1=NCCC1.O: 13 ± 1, 68 ± 1